Loss of hydrogen fluoride: 6 computed examples (gas phase, no zero-point energy; products apart; closed-shell steps only; machine-learned potential, ±3 kJ/mol)

reaction energy, barrier in kJ/mol
NC(F)/C=C(\S)NCS → F.N=C/C=C(\S)NCS: 55, 157
O=C1CC(O)=CC(F)C1=S → F.O=C1C=C(O)C=CC1=S: -10, 184
CC#C/N=C(\F)PN → CC#CN=C=PN.F: 107, 225
C=CCC(CF)C(=O)OC → C=CCC(=C)C(=O)OC.F: 44, 253
CCOC(CF)CC1=CN1 → C=C(CC1=CN1)OCC.F: 28, 279
FC1(C2C=C2)CC1 → C1=CC1C1=CC1.F: 150, 304